Computed reactant, transition state and product (gas phase, electronic energies; machine-learned potential, ±2 kJ/mol)

C/C=N\SC(C)[SiH3] → C/C=N/[SiH3].CC=S

Reactant (Å):
C -0.6 0.2 3.2
C 0.2 0.9 2.1
N 0.3 0.5 0.9
S -0.5 -0.9 0.4
C -0.1 -0.8 -1.4
C -1.1 -0.0 -2.2
Si 1.7 -0.0 -1.6
H -1.7 0.2 2.9
H -0.4 0.6 4.1
H -0.4 -0.9 3.2
H 0.7 1.8 2.4
H -0.0 -1.8 -1.7
H -2.1 -0.5 -2.1
H -0.9 -0.0 -3.2
H -1.2 1.0 -1.8
H 2.1 -0.5 -2.9
H 1.6 1.4 -1.6
H 2.6 -0.5 -0.6

Transition state (Å), 132 kJ/mol above it:
C 0.1 -0.0 3.1
C 0.9 0.4 1.9
N 0.4 0.3 0.7
S -1.2 -0.6 0.2
C -0.8 -0.9 -1.3
C -1.4 -0.3 -2.5
Si 1.2 0.6 -0.9
H -0.6 0.7 3.4
H 0.8 -0.2 4.0
H -0.4 -1.0 2.9
H 1.9 0.7 2.0
H -0.2 -1.8 -1.5
H -2.2 -0.9 -3.0
H -0.7 -0.0 -3.3
H -1.9 0.7 -2.2
H 1.9 -0.4 -1.5
H 0.4 1.5 -1.7
H 2.3 1.5 -0.3

Product (Å), at 19 kJ/mol:
C 0.7 0.6 3.5
C 1.1 0.9 2.2
N 0.6 0.5 1.1
S -2.0 -1.4 -0.4
C -1.5 -1.7 -1.8
C -1.6 -0.8 -3.0
Si 1.1 0.8 -0.5
H 0.4 1.5 4.1
H 1.4 0.1 4.1
H -0.2 -0.0 3.5
H 2.0 1.6 2.1
H -0.9 -2.6 -2.0
H -2.1 -1.3 -3.8
H -0.6 -0.5 -3.3
H -2.1 0.1 -2.7
H 1.5 -0.5 -1.2
H 0.1 1.5 -1.2
H 2.3 1.7 -0.5

Changing bonds at start, saddle and product (Å; atoms numbered as listed): N3-S4 1.69, 1.92, 3.54; C5-Si7 1.89, 2.51, 3.86; N3-Si7 2.88, 1.83, 1.73


[NH2+]=CS → [NH3+]C=S ([1,3] hydrogen shift)

Reactant (Å):
C -0.3 -0.0 0.5
N 0.6 0.8 -0.1
S -1.1 -1.4 -0.1
H -0.5 0.2 1.5
H 1.0 1.5 0.4
H 0.8 0.6 -1.1
H -0.6 -1.3 -1.4

Transition state (Å), 214 kJ/mol above it:
C -0.6 -0.4 -0.2
N 0.5 0.5 -0.0
S -0.6 -1.5 1.0
H -1.3 -0.4 -1.0
H 0.2 1.5 0.1
H 1.2 0.5 -0.8
H 0.6 -0.4 1.1

Product (Å), at 71 kJ/mol:
C -0.7 -0.6 -0.1
N 0.5 0.4 0.1
S -0.9 -1.7 1.0
H -1.2 -0.4 -1.0
H 0.1 1.4 0.1
H 1.1 0.4 -0.8
H 1.0 0.2 0.9

Bond lengths, start to saddle to product (Å; atoms in order): S3-H7 1.34, 1.60, 2.68; N2-H7 2.68, 1.47, 1.02


C/C=C(\ON)C(C)OC → C=C/C(=C/C)ON.CO (loss of methanol)

Reactant (Å):
C 0.4 1.2 -2.8
C 0.3 1.2 -1.3
C 0.1 0.1 -0.5
O -0.1 -1.2 -1.1
N -1.3 -1.2 -1.9
C 0.0 0.1 1.0
C -1.3 -0.4 1.5
O 1.1 -0.6 1.4
C 1.5 -0.4 2.8
H -0.5 1.5 -3.3
H 0.7 0.2 -3.2
H 1.2 1.9 -3.1
H 0.4 2.1 -0.8
H -1.9 -1.9 -1.5
H -0.9 -1.6 -2.8
H 0.2 1.2 1.3
H -1.4 -1.4 1.2
H -1.3 -0.3 2.6
H -2.1 0.2 1.1
H 2.4 -0.9 3.0
H 1.7 0.7 2.9
H 0.7 -0.6 3.5

Transition state (Å), 278 kJ/mol above it:
C 0.7 1.0 -2.7
C 0.3 1.1 -1.3
C -0.2 0.1 -0.6
O -0.3 -1.2 -1.1
N -1.4 -1.2 -2.1
C -0.6 0.2 0.8
C -1.4 -0.7 1.5
O 0.9 -0.6 1.8
C 1.5 0.2 2.7
H -0.1 1.5 -3.3
H 0.8 -0.0 -3.0
H 1.6 1.6 -2.9
H 0.4 2.0 -0.8
H -2.1 -1.8 -1.6
H -1.0 -1.7 -2.8
H -0.4 1.2 1.3
H -1.9 -1.5 0.9
H -0.2 -1.1 2.0
H -2.1 -0.3 2.3
H 2.2 -0.4 3.4
H 2.2 0.9 2.3
H 0.8 0.7 3.3

Product (Å), at 26 kJ/mol:
C 0.7 1.2 -1.7
C -0.2 1.5 -0.5
C -0.9 0.6 0.1
O -0.9 -0.8 -0.1
N -1.2 -1.1 -1.5
C -1.8 1.0 1.3
C -2.6 0.1 1.9
O 1.7 -1.9 0.0
C 2.6 -1.1 0.8
H 0.2 1.3 -2.6
H 1.1 0.2 -1.6
H 1.6 1.9 -1.6
H -0.4 2.5 -0.3
H -1.9 -1.8 -1.4
H -0.3 -1.5 -1.8
H -1.8 2.0 1.6
H -2.6 -0.9 1.6
H 0.8 -1.5 0.2
H -3.2 0.4 2.7
H 3.6 -1.5 0.7
H 2.6 -0.0 0.4
H 2.3 -1.1 1.8

Bond lengths, start to saddle to product (Å; atoms in order): C6-O8 1.42, 1.95, 4.70; C7-H18 1.09, 1.37, 4.18; O8-H18 2.73, 1.28, 0.97